Easiest reactions found, calculated (gas phase, electronic energies; products apart; ±1.8 kJ/mol)

reactant: CC(O)SCO
product: CC=O.OCS
barrier: 210 kJ/mol
reaction energy: 67 kJ/mol

reactant: CC(O)SCO
product: C=O.CC(O)S
barrier: 214 kJ/mol
reaction energy: 86 kJ/mol

reactant: CC(O)SCO
product: C=CO.OCS
barrier: 273 kJ/mol
reaction energy: 105 kJ/mol

reactant: CC(O)SCO
product: CC(=O)SCO.[H][H]
barrier: 364 kJ/mol
reaction energy: 61 kJ/mol

reactant: CC(O)SCO
product: C.O=CSCO
barrier: 376 kJ/mol
reaction energy: 26 kJ/mol